Isomers, calculated energies in eV (gas phase, no zero-point energy; best shapes found; from a machine-learned potential)

CSC1(C)CNCN1S  0.00
C=NCC(C)(NS)SC  0.37 ± 0.03
C=C(CNCNS)SC  0.69 ± 0.03
CNCC(C)(N=S)SC  1.17 ± 0.09

C=CN1PCC([SiH2]N)C1(C)C  0.00
CC(C)=C(CC/C=N\P)[SiH2]N  0.81 ± 0.03
C=CN(P)C(C)(C)C(=C)[SiH2]N  1.02 ± 0.03

CC(=O)C(C)C(=O)CS(=O)[O-]  0.00
C/C([O-])=C\C(=O)CS(C)(=O)=O  0.34 ± 0.03
C=S(=O)([O-])CC(=O)CC(C)=O  1.54 ± 0.04
C=S(=O)(O)CC(=O)/C=C(\C)[O-]  2.48 ± 0.04

CSC1C[S+](C)C1(C)C  0.00
CSC1C[S+]1C(C)(C)C  0.19 ± 0.03
C[S+](CC=S)C(C)(C)C  0.24 ± 0.03